Computed reactions and barriers (gas phase, no zero-point energy; reactants and products apart; closed-shell steps only; ±0.6 kcal/mol)

reactant: COCOC[CH:1]1C[CH2:2]1.[SH2:3]
product: COCOC[CH2:1]C[CH2:2][SH:3]
bonds: broken C1–C2, S3–H4; formed C1–H4, C2–S3
barrier: 69.8 kcal/mol
reaction energy: -26.0 kcal/mol

reactant: COCOCC1[CH2:1][CH2:2]1.[SH2:3]
product: COCOCC([CH2:1][SH:3])[CH3:2]
bonds: broken C1–C2, S3–H4; formed C1–S3, C2–H4
barrier: 71.4 kcal/mol
reaction energy: -24.2 kcal/mol

reactant: C[O:2][CH2:1]OCCO.[SH2:3]
product: C[OH:2].OCCO[CH2:1][SH:3]
bonds: broken C1–O2, S3–H4; formed C1–S3, O2–H4
barrier: 51.8 kcal/mol
reaction energy: 1.2 kcal/mol

reactant: CC(C)(C)CO[CH2:1][O:2]C.O[BH2:3]
product: CC(C)(C)CO[CH3:1].C[O:2][BH:3]O
bonds: broken C1–O2, B3–H4; formed C1–H4, O2–B3
barrier: 42.0 kcal/mol
reaction energy: -43.3 kcal/mol

reactant: CC(C)(C)COC[O:1][CH3:2].O[BH2:3]
product: CC(C)(C)COC[O:1][BH:3]O.[CH4:2]
bonds: broken O1–C2, B3–H4; formed O1–B3, C2–H4
barrier: 56.1 kcal/mol
reaction energy: -55.9 kcal/mol

reactant: COC[O:2][CH2:1]C(C)(C)C.O[BH2:3]
product: CC(C)(C)[CH3:1].COC[O:2][BH:3]O
bonds: broken C1–O2, B3–H4; formed C1–H4, O2–B3
barrier: 57.2 kcal/mol
reaction energy: -51.5 kcal/mol

reactant: CO[CH2:1][O:2]C.[BH2:3][OH:4]
product: CO[CH2:1][OH+:4][BH2-:3][O:2]C
bonds: broken C1–O2; formed C1–O4, O2–B3
barrier: 40.0 kcal/mol
reaction energy: 1.6 kcal/mol

reactant: CO[CH2:1]OC.O[BH2:2]
product: CO[CH:1](OC)[BH:2]O.[H:3][H:4]
bonds: broken C1–H3, B2–H4; formed C1–B2, H3–H4
barrier: 47.4 kcal/mol
reaction energy: 6.3 kcal/mol

reactant: COC[O:1][CH3:2].O[BH2:3]
product: COC[O:1][BH:3]O.[CH4:2]
bonds: broken O1–C2, B3–H4; formed O1–B3, C2–H4
barrier: 56.9 kcal/mol
reaction energy: -54.0 kcal/mol

reactant: CO[CH2:1]OC.[BH2:2][OH:3]
product: CO[CH:1](OC)[BH2-:2][OH2+:3]
bonds: broken C1–H4; formed C1–B2, H4–O3
barrier: 57.6 kcal/mol
reaction energy: 15.3 kcal/mol

reactant: B[OH:3].COC[O:1][CH3:2]
product: B[O:3][CH3:2].COC[OH:1]
bonds: broken O1–C2, O3–H4; formed O1–H4, C2–O3
barrier: 72.9 kcal/mol
reaction energy: 1.7 kcal/mol

reactant: CCC[O:2][CH2:1]OC.O[BH2:3]
product: CCC[O:2][BH:3]O.CO[CH3:1]
bonds: broken C1–O2, B3–H4; formed C1–H4, O2–B3
barrier: 45.7 kcal/mol
reaction energy: -43.2 kcal/mol

reactant: CC[CH2:2][O:1]COC.O[BH2:3]
product: CC[CH3:2].COC[O:1][BH:3]O
bonds: broken O1–C2, B3–H4; formed O1–B3, C2–H4
barrier: 60.6 kcal/mol
reaction energy: -50.0 kcal/mol

reactant: CN(C)COC[O:1][CH3:2].O[BH2:3]
product: CN(C)COC[O:1][BH:3]O.[CH4:2]
bonds: broken O1–C2, B3–H4; formed O1–B3, C2–H4
barrier: 65.5 kcal/mol
reaction energy: -53.1 kcal/mol